[1,2] hydrogen shift, calculated (gas phase, electronic energies; closed-shell steps only)

(barrier; kcal/mol)
[O-]c1ccccc1 → O=C1C=CC=[C-]C1: 75 ± 1
C=C1OC=CN=C1C(=O)S → C=C1OC=C=[NH+]/C1=C(/[O-])S: 96 ± 1
CNC1=N[C@@H](F)[C@@H](C)C1 → CNC1=[NH+][C-](F)C(C)C1: 89 ± 1
CCN=C=C(N)N(C)C#CS → CCN=C=C(N)N(C)[C]C=S: 40 ± 1
CC12CCC1=NN2 → CC12CCC1=[NH+][N-]2: 55 ± 1
C[C@@]1(C#N)C=CO[C@@H]1F → C[C@@]1(C#N)C[C]O[C@@H]1F: 69 ± 1
C/C=C(C)\C(=N/N)NCC → C/C=C(C)\C(N[NH-])=[NH+]\CC: 69 ± 1
C#CC1=C=C(C)C=N1 → C#CC1=C=C(C)[C]N1: 59 ± 2
N#CN=C=CN → N#C/N=C\[C]N: 43 ± 1
C/C=C1\CPN(O)C1 → C/C=C1\CP[NH+]([O-])C1: 48 ± 1